Loss of hydrogen fluoride, calculated barrier and reaction energy (gas phase, electronic energies; products apart; closed-shell steps only; ±3 kJ/mol)

(barrier, reaction energy; kJ/mol)
- C[C@@H]1N[C@H]1C#CC(F)=S → CC1NC1=C=C=C=S.F: 308, +124
- CC(=C=N)CC(N)F → CC(=C=N)CC=N.F: 181, +68
- F[C@@H]1CC[Si@@]2(F)C=CC[C@@H]12 → F.F[Si]12C=CCC1=CCC2: 262, +90
- C[C@@H]1NC[C@H](O)[C@H](F)C1=S → CC1NCC(=O)CC1=S.F: 414, -15
- C=C=C1CCC1(C)F → C=C=C1CC=C1C.F: 253, +69
- C[SiH2]C(C)C(C)=C=C(N)F → C[SiH2]C(C)C(C)=C=C=N.F: 186, +57
- CC(C)(F)C(C)(O)SCN → C=C(C)C(C)(O)SCN.F: 264, +82
- CC(C)(N)CC(F)N=N → CC(C)(N)/C=C/N=N.F: 265, +49
- C/C(F)=C1/NS1 → C=C=C1NS1.F: 313, +111
- C#C/C(C)=C(\F)C(C)N=O → C#CC(C)=C=C(C)N=O.F: 292, +85
- F[C@@]1([C@H]2CCC=N2)CO1 → C1=N/C(=C2/CO2)CC1.F: 283, +109
- C[C@@](F)(CO)C[C@H](O)Cl → C/C(=C/O)CC(O)Cl.F: 248, +51
- CCN(C)C(F)(CC)CC → C/C=C(\CC)N(C)CC.F: 150, +73
- NCC(F)(C=O)C(=O)Cl → F.N/C=C(/C=O)C(=O)Cl: 281, -62
- C[SiH2]C1(F)CCNC1=O → C[SiH2]C1=CCNC1=O.F: 234, +7